Calculated reactions, lowest barriers found (gas phase, no zero-point energy; reactants and products apart; closed-shell steps only)

{"reactant": "CSC[C@]1(S)[C@H](C)[C@@]1(C)F", "reactions_kcal_mol": [{"product": "CCC(C)(F)C(=S)CSC", "barrier": 58, "reaction_energy": -16, "error": 1}]}


{"reactant": "CC[C@H](S)[C@@](C)(O)[C@H](O)[SiH3]", "reactions_kcal_mol": [{"product": "CCC=S.C[C@H](O)[C@H](O)[SiH3]", "barrier": 77, "reaction_energy": 23, "error": 1}]}


{"reactant": "C/C(Cl)=C/[SiH3].NC1(P)CNN1", "reactions_kcal_mol": [{"product": "C[C@H](Cl)[C@@H]([SiH3])P[C@@]1(N)CNN1", "barrier": 48, "reaction_energy": -27, "error": 2, "type": "addition"}]}


{"reactant": "C[BH2-][O+]=C1C=CC(=O)C=C1", "reactions_kcal_mol": [{"product": "CBOC1C=CC(=O)C=C1", "barrier": 15, "reaction_energy": -38, "error": 1, "type": "[1,3] hydrogen shift"}, {"product": "CBOC1=CCC(=O)C=C1", "barrier": 52, "reaction_energy": -41, "error": 1, "type": "[1,5] hydrogen shift"}]}


{"reactant": "CC(=C=NO)CN", "reactions_kcal_mol": [{"product": "CC(O)(C#N)CN", "barrier": 30, "reaction_energy": -62, "error": 2, "type": "[1,3] shift of a group"}]}


{"reactant": "C=C[C@]1(F)C[C@@H](S)[C@@]1(F)CC", "reactions_kcal_mol": [{"product": "C=CC1(F)CC(S)=C1CC.F", "barrier": 65, "reaction_energy": 14, "error": 1, "type": "loss of hydrogen fluoride"}, {"product": "C=C[C@](F)(CC=S)[C@H](F)CC", "barrier": 69, "reaction_energy": 1, "error": 1}, {"product": "C=C[C@@](C)(F)[C@@](F)(C=S)CC", "barrier": 73, "reaction_energy": 1, "error": 1}, {"product": "C=C[C@]1(F)C=C[C@@]1(F)CC.S", "barrier": 82, "reaction_energy": 26, "error": 1, "type": "loss of hydrogen sulfide"}]}